Calculated relative energies of isomers, kJ/mol (gas phase, no zero-point energy; best shapes found; machine-learned potential, ±1.7 kJ/mol)

C=C/C(=C/C)OC(=O)OC < C=C/C(=C\C)OC(=O)OC < COC(=O)OC1=CCC1C < CO[C@]1(O)C[C@@H]2CC=C2O1
0, 7, 35, 137